Lowest calculated barriers found (electronic energies, gas phase; reactants and products apart; closed-shell steps only)

C=CCCC(C)=C(C)C

| product | barrier (kcal/mol) | reaction energy (kcal/mol) |
|---|---|---|
| C=CCC(C)(C)C(=C)C | 34 ± 1 | 0 ± 1 |
| C=C1CCCCC1(C)C | 48 ± 1 | -22 ± 1 |
| CC1=C(C)CCCCC1 | 88 ± 1 | -18 ± 1 |
| CC(C)=C1CCC(C)C1 | 89 ± 1 | -20 ± 1 |

---

C=CN(S)C(C)(C)C=O

| product | barrier (kcal/mol) | reaction energy (kcal/mol) |
|---|---|---|
| CC(C)(C=O)/N=C/CS | 51 ± 2 | -14 ± 1 |
| C=C=NS.CC(C)=CO | 64 ± 1 | 29 ± 1 |
| C/C=N\S.CC(C)=C=O | 67 ± 2 | 14 ± 1 |

---

FC#C/N=C\C(F)Br

| product | barrier (kcal/mol) | reaction energy (kcal/mol) |
|---|---|---|
| FC=C=N/C=C(/F)Br | 47 ± 1 | -17 ± 1 |
| FC(F)=C=N/C=C/Br | 64 ± 1 | -16 ± 1 |

---

C=C(C)ONC.CNC(S)CBr

| product | barrier (kcal/mol) | reaction energy (kcal/mol) |
|---|---|---|
| CNO[C@H](C)CS[C@@H](CBr)NC | 64 ± 1 | -15 ± 1 |
| CNO[C@H](C)C[C@H](Br)[C@@H](S)NC | 92 ± 1 | -21 ± 1 |

---

CCC1=C(C)NC(C)(C)C1C

| product | barrier (kcal/mol) | reaction energy (kcal/mol) |
|---|---|---|
| C=C(C)[C@H](C)[C@H](CC)C(C)=N | 67 ± 1 | 14 ± 1 |
| [CH2-]C1=C(CC)C(C)C(C)(C)[NH2+]1 | 79 ± 1 | 57 ± 1 |
| C.CCC1=CC(C)(C)N=C1C | 83 ± 1 | 8 ± 1 |

---

C=CB(C)/C(N)=C/CO

| product | barrier (kcal/mol) | reaction energy (kcal/mol) |
|---|---|---|
| C[B-]1=CCC(CO)C1=[NH2+] | 29 ± 1 | -6 ± 1 |
| C=CB(C)C(=N)C=C.O | 42 ± 1 | 16 ± 1 |
| C/C=[B-](C)/C(N)=C/C=[OH+] | 61 ± 1 | 12 ± 1 |
| C=C=C(N)B(C)C=C.O | 83 ± 1 | 23 ± 1 |

---

CB1CNC1.CS[C@H]1C[C@H]1O

| product | barrier (kcal/mol) | reaction energy (kcal/mol) |
|---|---|---|
| C=[NH+]C[B-]1(C)CC(O)C1SC | 41 ± 1 | -21 ± 1 |
| C1CN1.CB(C)S[C@H]1C[C@H]1O | 65 ± 1 | -24 ± 1 |

---

BrCCC1=CS1.N=C(O)OC=S

| product | barrier (kcal/mol) | reaction energy (kcal/mol) |
|---|---|---|
| N=C(O)O[C@H](S)[C@@H]1S/C1=C\CBr | 15 ± 1 | -44 ± 1 |
| O=C(N/C=C(/S)CCBr)OC=S | 22 ± 1 | -69 ± 1 |
| O=C(N/C(=C/S)CCBr)OC=S | 25 ± 1 | -68 ± 1 |
| N=C(O)[C@H]1S[C@@]1(CCBr)SC=O | 31 ± 1 | -65 ± 1 |